Retro-[4+2] cycloaddition: 10 computed examples (electronic energies, gas phase; products apart; closed-shell steps only; ±3 kJ/mol)

reaction energy, barrier in kJ/mol
- CC1CCCC(S)=N1 → C=C.C=C(S)/N=C/C: 204, 280
- CC1(F)C=C=NC(OC#N)=N1 → C/C(F)=C/C#N.N#COC#N: -33, 120
- C1=C2CSC2CCC1 → C=C.C=CC1=CSC1: 181, 274
- O=c1nc(O)occ1Cl → C#CCl.O=C=NC(=O)O: 152, 287
- CC1=NOC(C)(O)CC1 → C=C(C)N=O.C=C(C)O: 222, 286
- CC1=C(SO)OC(C)CC1 → C=C(C)C(=O)SO.C=CC: 84, 196
- CCC1N=CSCS1 → C=S.CC/C=N/C=S: 170, 173
- C[C@H]1C[C@](O)(Cl)C=CO1 → C=CC.O=C/C=C(/O)Cl: 136, 257
- O=C1N=COCC1(F)Br → C=C(F)Br.O=C=NC=O: 54, 219
- CCC1(Br)C=C=C(C)OC1 → C=O.CC#C/C=C(/Br)CC: 25, 151